[R]CC(O)c1ccco1 (loss of water): calculated barriers against R (gas phase, electronic energies; products apart; closed-shell steps only; lowest routes found; machine-learned potential)

R = propynyl: CC#CCC(O)c1ccco1 → CC#C/C=C/c1ccco1.O

barrier, reaction energy (kJ/mol)
H: 307 ± 1, 44 ± 1
bromo: 298 ± 3, 49 ± 3
methoxy: 305 ± 2, 26 ± 2
mercapto: 291 ± 3, 43 ± 3
propynyl: 297 ± 2, 27 ± 2